Loss of hydrogen fluoride, calculated (gas phase, no zero-point energy; closed-shell steps only; ±0.02 eV)

barrier in eV
CC(F)(Br)C(N)N → C=C(Br)C(N)N.F: 2.67
FCC1CCN=C1Br → C=C1CCN=C1Br.F: 2.74
CC(C)(F)C#CC(N)=O → C=C(C)C#CC(N)=O.F: 2.58
COC#CC(Cl)NF → COC#CC(=N)Cl.F: 2.22
CSC(C)(F)SCCl → C=C(SC)SCCl.F: 2.54
FC/C=C/C[SiH3] → C=C/C=C\[SiH3].F: 3.12